Computed activation energies (gas phase, electronic energies; relative to separate molecules; closed-shell steps only)

**CC(S)(Cl)N=O.CC1(S)C=C1S**
→ C[C@@]1(S)[C@H](S)[C@H]1S[C@@](C)(Cl)N=O: barrier 2.07 ± 0.04 eV

**S[C@@H]1N[C@@H]1c1ccco1**
→ NC(C=S)c1ccco1: barrier 1.53 ± 0.03 eV
→ O=C/C=C\C=C\NC=S: barrier 2.88 ± 0.03 eV
→ S/C=N/Cc1ccco1: barrier 2.99 ± 0.03 eV

**OCC[C@@H]1N[C@@H]1Cc1ccccc1**
→ OCC[CH-]/[NH+]=C/Cc1ccccc1: barrier 2.40 ± 0.04 eV
→ OCC/C=N/CCc1ccccc1: barrier 3.15 ± 0.04 eV

**CO[C@@H]1N[C@H]1Oc1ccccc1**
→ CO[CH-]/[NH+]=C/Oc1ccccc1: barrier 1.86 ± 0.04 eV
→ CO[C]C(N)Oc1ccccc1: barrier 2.35 ± 0.04 eV
→ COC1C=N1.O=C1C=CC=CC1: barrier 2.38 ± 0.04 eV
→ C1=NC1Oc1ccccc1.CO: barrier 2.76 ± 0.04 eV
→ CO/C=N/COc1ccccc1: barrier 3.04 ± 0.04 eV
→ CNC(C=O)Oc1ccccc1: barrier 3.21 ± 0.04 eV

**C=C(S)CBr.C=C=C1CSC1**
→ S=C(CBr)CCC=C1CSC1: barrier 0.88 ± 0.03 eV
→ C=C(CC(=S)CBr)C1CSC1: barrier 0.97 ± 0.03 eV
→ C=CC1(CC(=S)CBr)CSC1: barrier 0.97 ± 0.03 eV
→ C#CC1(C(C)(S)CBr)CSC1: barrier 1.66 ± 0.03 eV
→ C=C(CBr)SC(=C)C1CSC1: barrier 2.09 ± 0.03 eV

**NC[C@@H]1N[C@H]1S**
→ NCC(N)C=S: barrier 1.33 ± 0.02 eV
→ NC[CH-]/[NH+]=C/S: barrier 1.85 ± 0.02 eV
→ N=CC(S)CN: barrier 2.51 ± 0.09 eV
→ NCCNC=S: barrier 2.73 ± 0.02 eV
→ NCC1C=N1.S: barrier 2.81 ± 0.02 eV
→ NCC/N=C/S: barrier 2.90 ± 0.02 eV
→ [NH3+]C[C-]1NC1S: barrier 2.99 ± 0.02 eV

**CS[C@@H]1N[C@H]1C**
→ CC/N=C/SC: barrier 2.95 ± 0.02 eV
→ CC1C=N1.CS: barrier 3.02 ± 0.02 eV
→ C=CC(N)SC: barrier 3.09 ± 0.02 eV
→ CC(C)C1NS1: barrier 4.11 ± 0.09 eV

**C=CC(=C)/N=C(\O)Br**
→ C=C/C(C)=N/C(=O)Br: barrier 0.91 ± 0.02 eV
→ CC1C/C1=N/C(=O)Br: barrier 1.59 ± 0.02 eV
→ C=C1C(C)N1C(=O)Br: barrier 1.77 ± 0.02 eV
→ C=C1CCOC(Br)=N1: barrier 2.90 ± 0.02 eV